[R]C1=CC1 with hydrogen bromide (addition): calculated barriers for 10 substituents R (gas phase, no zero-point energy; relative to separate molecules; lowest routes found)

R = trifluoromethyl: Br.FC(F)(F)C1=CC1 → FC(F)(F)[C@@H]1C[C@H]1Br

| R | barrier (kcal/mol) | reaction energy (kcal/mol) |
|---|---|---|
| cyclobutyl | 30.9 ± 0.6 | -42.5 ± 0.6 |
| formyl | 30.9 ± 0.4 | -45.9 ± 0.5 |
| trifluoromethyl | 31.1 ± 2.1 | -48.2 ± 0.6 |
| methoxycarbonyl | 31.9 ± 0.6 | -48.0 ± 0.6 |
| isopropenyl | 33.5 ± 0.5 | -39.3 ± 0.5 |
| 4-pyridyl | 34.2 ± 0.7 | -39.5 ± 0.7 |
| 4-(trifluoromethyl)phenyl | 34.5 ± 1.0 | -39.1 ± 1.0 |
| cyano | 34.7 ± 2.1 | -43.9 ± 0.5 |
| 2-furyl | 34.9 ± 0.6 | -38.9 ± 0.7 |
| 2-thienyl | 35.3 ± 0.6 | -39.1 ± 0.6 |